Computed reactant, transition state and product (gas phase, no zero-point energy; from a machine-learned potential, ±0.8 kcal/mol)

COC/C=C/c1ccc(N)cc1 → C=CCc1ccc(N)cc1.C=O (loss of formaldehyde)

25
reactant, positions in Å
C -0.991 0.068 -0.457
C -1.050 -0.919 -1.359
C -0.110 0.138 0.711
C 0.026 1.345 1.400
C 0.867 1.467 2.497
C 1.598 0.370 2.950
N 2.491 0.493 4.015
C 1.461 -0.848 2.276
C 0.621 -0.959 1.182
C -1.988 -0.908 -2.523
O -1.314 -0.923 -3.771
C -0.631 0.285 -4.023
H -1.649 0.921 -0.595
H -0.386 -1.774 -1.292
H -0.535 2.209 1.066
H 0.961 2.419 3.004
H 2.661 -0.363 4.514
H 2.283 1.250 4.644
H 2.018 -1.711 2.618
H 0.524 -1.919 0.694
H -2.647 -0.032 -2.462
H -2.607 -1.804 -2.526
H -0.203 0.206 -5.018
H 0.165 0.463 -3.298
H -1.322 1.135 -3.996

25
transition state, 50 kcal/mol above the reactant
C -1.198 -0.079 -0.558
C -1.625 -1.315 -1.086
C -0.133 0.080 0.453
C 0.154 1.354 0.949
C 1.153 1.559 1.887
C 1.897 0.481 2.371
N 2.937 0.684 3.276
C 1.618 -0.797 1.881
C 0.622 -0.990 0.936
C -2.534 -1.282 -2.109
O -1.361 -0.436 -3.544
C -0.648 0.530 -3.066
H -1.953 0.703 -0.532
H -1.001 -2.191 -0.971
H -0.415 2.202 0.589
H 1.359 2.558 2.249
H 3.168 -0.118 3.836
H 2.849 1.514 3.837
H 2.185 -1.643 2.246
H 0.427 -1.993 0.586
H -3.228 -0.459 -2.191
H -2.777 -2.170 -2.671
H 0.438 0.454 -3.191
H -0.647 0.416 -1.771
H -1.047 1.551 -3.156

25
product, 11 kcal/mol relative to the reactant
C -0.816 0.348 -0.719
C -0.653 -0.886 -1.552
C 0.062 0.348 0.512
C 0.744 1.496 0.909
C 1.530 1.513 2.054
C 1.657 0.367 2.839
N 2.494 0.356 3.960
C 0.986 -0.791 2.442
C 0.202 -0.795 1.297
C -1.643 -1.724 -1.858
O -1.896 -0.191 -5.429
C -1.613 0.407 -4.424
H -1.866 0.449 -0.434
H 0.351 -1.098 -1.905
H 0.658 2.398 0.316
H 2.053 2.417 2.339
H 2.245 -0.338 4.646
H 2.612 1.259 4.389
H 1.085 -1.693 3.031
H -0.308 -1.705 1.008
H -2.653 -1.549 -1.509
H -1.472 -2.602 -2.463
H -0.567 0.595 -4.136
H -0.565 1.229 -1.318
H -2.385 0.799 -3.744

Bond lengths, start to saddle to product (Å; atoms in order): C10–O11 1.42, 2.04, 3.89; C12–H24 1.09, 1.30, 3.38; C1–H24 3.09, 1.42, 1.09


CC1CC([SH+][BH-]2CC2C=S)O1 → C[C@H]1C[C@H](SBCCC=S)O1

24
reactant, positions in Å
S 4.737 -0.754 -2.009
C 3.161 -0.930 -2.397
C 2.181 -1.694 -1.676
B 0.813 -0.879 -1.380
C 0.860 -2.099 -2.340
H 2.773 -0.395 -3.267
H 2.576 -2.350 -0.911
H 0.631 0.261 -1.673
H 0.794 -1.922 -3.406
H 0.503 -3.076 -2.045
C -2.551 2.086 2.563
C -1.950 0.910 1.853
C -1.507 1.073 0.389
C -0.160 0.575 0.904
S 0.122 -1.178 0.407
O -0.558 0.681 2.248
H -2.597 1.899 3.635
H -3.564 2.257 2.200
H -1.956 2.979 2.388
H -2.525 -0.001 2.026
H -1.465 2.110 0.069
H -2.006 0.470 -0.364
H 0.751 1.113 0.661
H 1.249 -1.335 1.119

24
transition state, 17 kcal/mol above the reactant
S 4.884 -0.926 -1.658
C 3.326 -0.970 -2.129
C 2.270 -1.717 -1.486
B 0.782 -0.892 -1.383
C 1.027 -2.129 -2.270
H 3.014 -0.385 -2.994
H 2.598 -2.403 -0.713
H 0.708 0.244 -1.712
H 1.083 -1.962 -3.338
H 0.639 -3.103 -2.005
C -2.685 2.065 2.558
C -2.054 0.926 1.810
C -1.593 1.141 0.362
C -0.263 0.580 0.865
S -0.027 -1.188 0.407
O -0.670 0.688 2.217
H -2.725 1.842 3.622
H -3.704 2.219 2.201
H -2.116 2.981 2.412
H -2.625 0.005 1.939
H -1.520 2.195 0.099
H -2.097 0.587 -0.424
H 0.662 1.105 0.641
H 1.402 -1.102 -0.030

24
product, -35 kcal/mol relative to the reactant
S 5.078 -1.262 -2.954
C 4.115 -0.882 -1.713
C 3.599 -1.845 -0.696
B 1.201 -0.770 -0.479
C 2.073 -2.030 -0.831
H 3.775 0.147 -1.605
H 4.111 -2.797 -0.818
H 1.622 0.345 -0.526
H 1.850 -2.311 -1.867
H 1.764 -2.888 -0.229
C -3.623 2.124 1.813
C -2.898 0.946 1.229
C -2.501 0.982 -0.253
C -1.084 0.717 0.264
S -0.492 -0.987 -0.021
O -1.494 0.919 1.614
H -3.607 2.077 2.900
H -4.663 2.124 1.484
H -3.153 3.055 1.498
H -3.372 0.006 1.521
H -2.607 1.968 -0.698
H -2.929 0.226 -0.904
H -0.285 1.391 -0.034
H 3.829 -1.457 0.300

Changing bonds at start, saddle and product (Å; atoms numbered as listed): C3–B4 1.62, 1.70, 2.64; S15–H24 1.34, 1.50, 4.36; C3–H24 2.97, 1.80, 1.09


NCC(CN)Cc1ccco1 → NC[C@H]1CN[C@]2(CC=CO2)C1

25
reactant, positions in Å
C 0.391 -0.877 0.270
C -0.021 0.319 1.142
C 0.581 1.643 0.674
N -0.168 2.238 -0.433
C -0.024 -0.820 -1.155
C -1.133 -1.232 -1.819
C -0.953 -0.864 -3.191
C 0.255 -0.258 -3.261
O 0.841 -0.221 -2.029
C 0.393 0.063 2.596
N -0.194 -1.092 3.264
H -0.042 -1.784 0.693
H 1.478 -0.987 0.313
H -1.109 0.425 1.101
H 1.645 1.489 0.449
H 0.531 2.348 1.505
H 0.029 1.757 -1.299
H 0.126 3.197 -0.565
H -1.976 -1.737 -1.382
H -1.625 -1.037 -4.012
H 0.823 0.172 -4.065
H 0.137 0.946 3.185
H 1.479 -0.039 2.650
H -1.203 -1.066 3.195
H 0.109 -1.956 2.839

25
transition state, 61 kcal/mol above the reactant
C 0.439 -0.777 0.199
C -0.016 0.182 1.300
C 0.390 1.547 0.740
N 0.112 1.440 -0.703
C 0.053 -0.094 -1.094
C -1.374 -0.110 -1.616
C -1.138 -0.203 -3.060
C 0.175 -0.268 -3.319
O 0.946 -0.321 -2.145
C 0.593 -0.088 2.669
N 0.244 -1.360 3.284
H -0.019 -1.760 0.263
H 1.526 -0.890 0.231
H -1.106 0.141 1.375
H 1.457 1.711 0.899
H -0.161 2.376 1.178
H 0.744 1.964 -1.300
H -1.027 1.367 -1.050
H -2.061 -0.827 -1.174
H -1.900 -0.192 -3.822
H 0.742 -0.310 -4.231
H 0.302 0.708 3.358
H 1.682 -0.044 2.585
H -0.759 -1.436 3.397
H 0.530 -2.131 2.695

25
product, -2 kcal/mol relative to the reactant
C -0.580 -0.661 0.496
C -0.030 0.342 1.534
C 0.133 1.653 0.743
N -0.697 1.442 -0.443
C -0.509 0.076 -0.829
C -1.440 -0.345 -1.972
C -0.528 -0.290 -3.165
C 0.724 -0.189 -2.724
O 0.854 -0.124 -1.369
C 1.286 -0.097 2.170
N 1.219 -1.269 3.035
H -1.619 -0.915 0.702
H -0.006 -1.584 0.444
H -0.765 0.485 2.327
H 1.188 1.801 0.490
H -0.214 2.522 1.298
H -0.491 2.081 -1.201
H -2.287 0.337 -2.021
H -1.829 -1.354 -1.812
H -0.824 -0.369 -4.197
H 1.650 -0.163 -3.277
H 1.691 0.729 2.758
H 2.007 -0.300 1.375
H 0.554 -1.113 3.782
H 0.887 -2.071 2.516

Bond lengths, start to saddle to product (Å; atoms in order): N4–H18 1.01, 1.19, 2.50; N4–C5 3.15, 1.58, 1.43; C6–H18 4.77, 1.62, 1.09